Isomers, calculated energies in kJ/mol (electronic energies, gas phase; best shapes found; from a machine-learned potential, ±2 kJ/mol)

isomer,energy
CCC(=S)CC(C)Cl,0
CC/C(S)=C\C(C)Cl,19
C/C=C\C(S)(Cl)CC,47

isomer,energy
CCC(=O)C(=[SiH2])Cl,0
C[C@H]1C(=O)[C@]1([SiH3])Cl,34
CC1O/C1=C(/[SiH3])Cl,49